Calculated reactions (gas phase, electronic energies; closed-shell steps only; ±0.7 kcal/mol)

C=CC(CC)CC(=O)CN

| product | barrier (kcal/mol) |
|---|---|
| CCC1CCNCC(=O)C1 | 60.5 |
| CCC1=CCC(O)(CN)C1 | 61.8 |
| C=C[C@@H](CC)C[C@@]1(O)CN1 | 63.1 |
| C=CC(CC)C/C(O)=C\N | 67.9 |
| CC[C@@H]1CC(=O)[C@@H](N)[C@@H]1C | 81.4 |
| C=CC(CC)CC=O.C=N | 95.1 |